Computed barriers for different R in [R]CC(C=O)CO (loss of formaldehyde) (gas phase, electronic energies; products apart; closed-shell steps only; lowest routes found; ±0.4 kcal/mol)

R = fluoro: O=CC(CO)CF → C=O.O=CCCF

barrier relative to R = H, reaction energy (kcal/mol)
- ethyl  -0.8  20.2
- H  0.0  20.6
- methoxycarbonyl  0.2  19.5
- silyl  2.3  20.2
- fluoro  2.9  20.1
(R = H: 93.7 kcal/mol)